Calculated reactions, lowest barriers found (gas phase, electronic energies; relative to separate molecules; closed-shell steps only; machine-learned potential)

reaction, barrier, reaction energy (kcal/mol)
COCC1(N)CC1 -> CCC(=N)COC | 64.6 ± 2.1 | -13.5 ± 0.5
COCC1(N)CC1 -> C/C=C(/N)COC | 67.2 ± 0.5 | -9.1 ± 0.5
COCC1(N)CC1 -> CC/C(N)=C/OC | 69.6 ± 0.5 | -11.5 ± 0.5
COCC1(N)CC1 -> COCC1([NH3+])[CH-]C1 | 73.4 ± 0.5 | 71.1 ± 0.5
COCC1(N)CC1 -> C=C(N)CCOC | 80.0 ± 0.5 | -9.2 ± 0.5
COCC1(N)CC1 -> C[C@@H]1C[C@]1(N)CO | 115.5 ± 0.5 | -10.7 ± 0.5
C=CCC(=O)OC(C)=O.CN=[N+]=[N-] -> CC(=O)OC(=O)CC1CN=NN1C | 16.3 ± 0.9 | -29.2 ± 0.9
C=CCC(=O)OC(C)=O.CN=[N+]=[N-] -> C/N=N/N1CC1CC(=O)OC(C)=O | 35.1 ± 0.9 | 3.9 ± 0.9